Calculated reaction energies (electronic energies, gas phase; relative to separate molecules; products apart, ions in contact; closed-shell steps only)

reaction, reaction energy (eV)
CC/C(C)=C(\F)SC=O >> CCC(C)C(F)=S.[C-]#[O+]  -0.20 ± 0.03
CC/C(C)=C(\F)SC=O >> CCC(C)(C=O)C(F)=S  -0.11 ± 0.03
CC/C(C)=C(\F)SC=O >> C=C(CC)[C@]1(F)S[C@@H]1O  0.42 ± 0.03
CC/C(C)=C(\F)SC=O >> C=C(CC)C(F)=S.C=O  1.04 ± 0.03
CC/C(C)=C(\F)SC=O >> CC/C(C)=C(\F)S.[C-]#[O+]  0.16 ± 0.03
CC/C(C)=C(\F)SC=O >> CCC(C)=C=S.O=CF  0.58 ± 0.03
CC/C(C)=C(\F)SC=O >> C/C=C(\C)[C@]1(F)S[C@@H]1O  0.36 ± 0.03
C=C(N)NNCCOC >> CC(=N)N.COCC=N  -0.72 ± 0.03
C=C(N)NNCCOC >> COCCN/N=C(/C)N  -0.73 ± 0.03
C=C(N)NNCCOC >> C=C([NH-])[NH2+]NCCOC  1.59 ± 0.03
C=C(N)NNCCOC >> C=C([NH3+])[N-]NCCOC  1.78 ± 0.03
C=C(N)NNCCOC >> COCCNNC(C)=N  -0.38 ± 0.03
C=C(N)NNCCOC >> C=C=NNCCOC.N  1.08 ± 0.03
CC(=O)O/C(C)=[NH+]\F >> CC(=[OH+])O/C(C)=N\F  0.48 ± 0.02
CC(=O)O/C(C)=[NH+]\F >> Cc1n[o+]c(C)o1.F  -0.98 ± 0.02
CC(=O)O/C(C)=[NH+]\F >> C=C(O)[NH+](F)C(C)=O  0.98 ± 0.02
CC(=O)O/C(C)=[NH+]\F >> C=C(O)O/C(C)=[NH+]\F  0.85 ± 0.02
C=C=NNSC.CC1C/C1=N/O >> C#CN(NSC)[C@]1(NO)C[C@H]1C  -0.22 ± 0.04
C=C=NNSC.CC1C/C1=N/O >> C=C=NN(SC)/C(=N/O)C(C)C  -1.82 ± 0.04
OC[Cl+]CCCBr >> C=[OH+].ClCCCBr  -0.02 ± 0.02
OC[Cl+]CCCBr >> OCC(C[ClH+])CBr  0.63 ± 0.02
CCN(C)C(=O)C#CO >> CCN(C)C(O)=C=C=O  -0.68 ± 0.03
CCN(C)C(=O)C#CO >> C/C=N\C.O=C=C=CO  0.80 ± 0.03
CCN(C)C(=O)C#CO >> CCN(C)C(=O)C=C=O  -1.48 ± 0.03
C/C(=N\O)NN.CCC(N)SC >> CC[C@H](N[C@](C)(NN)NO)SC  0.00 ± 0.04
C=N/N=C(/C)N >> C=[NH+][N-]C(C)=N  0.76 ± 0.02
C=N/N=C(/C)N >> CC1(N)CN=N1  0.90 ± 0.02
C=N/N=C(/C)N >> C=NNC(=C)N  0.72 ± 0.02